Loss of methanol: 12 computed examples (electronic energies, gas phase; products apart; closed-shell steps only)

reaction energy, barrier in eV
CON1C(N)(N)C1(C)C#CF | C/C(C#CF)=N/C(=N)N.CO | -1.78 ± 0.03 | 1.16 ± 0.03
C/N=C1/COC1(S)OC | C/N=C1/COC1=S.CO | 0.35 ± 0.03 | 1.61 ± 0.03
COC(C)(O)/C(N)=C(/C)O | CC(=O)/C(N)=C(/C)O.CO | 0.10 ± 0.03 | 1.63 ± 0.03
COC(N)(C=O)CS | CO.N=C(C=O)CS | 0.58 ± 0.03 | 2.37 ± 0.02
CON(C)C(C)OC(C)C | C=NC(C)OC(C)C.CO | -0.64 ± 0.03 | 2.55 ± 0.03
COC(C)(O)/C(N)=C(/C)O | CC(=O)C(N)C(C)=O.CO | 0.14 ± 0.03 | 2.67 ± 0.03
C#C/C=C(\N)OC | C#CC=C=N.CO | 1.46 ± 0.02 | 2.70 ± 0.02
COC(N)Br | CO.N=CBr | 0.86 ± 0.02 | 2.90 ± 0.02
CO[C@H](CCl)[C@@H](C)O | C/C(O)=C\CCl.CO | 0.59 ± 0.02 | 3.34 ± 0.02
CO[C@]1(F)CN[SiH2][C@]1(C)F | CC1(F)[SiH2]NC=C1F.CO | 1.04 ± 0.03 | 3.61 ± 0.03
COC1(OP)CC1 | CO.POC1=CC1 | 2.07 ± 0.02 | 3.75 ± 0.02
N#CC(S)(CO)ON | CO.N#CC(=S)ON | 0.75 ± 0.02 | 4.39 ± 0.02